Calculated barriers (gas phase, no zero-point energy; relative to separate molecules; closed-shell steps only; from a machine-learned potential)

Reactions of C=CSSC=C.CP(C)CCN

| product | barrier (eV) |
|---|---|
| C=CSS[C@H](C)[C@@H](N)CP(C)C | 3.70 ± 0.04 |

* * *

Reactions of CC1=NCC[C@](O)(Cl)[C@@H]1N

| product | barrier (eV) |
|---|---|
| CC1=NCCC(=O)C1N.Cl | 1.40 ± 0.03 |
| C=C1NCC[C@](O)(Cl)[C@@H]1N | 2.98 ± 0.03 |
| C/C(CN)=N/CCC(=O)Cl | 3.89 ± 0.03 |
| CC/N=C(/C)C(N)C(=O)Cl | 3.90 ± 0.03 |

* * *

Reactions of C/C=C(/Cl)SC.C=C[SiH](C)S

| product | barrier (eV) |
|---|---|
| C=C[C@](Cl)(CC[Si@@H](C)S)SC | 1.43 ± 0.03 |
| C=C[C@](Cl)(SC)[C@H](C)[Si@@H](C)S | 1.64 ± 0.03 |

* * *

Reactions of CC(=O)C[C@H]1N[C@@H]1[SiH3]

| product | barrier (eV) |
|---|---|
| CC(=O)/C=C\C(N)[SiH3] | 2.38 ± 0.02 |
| CC(=O)C/C=C/N[SiH3] | 2.41 ± 0.09 |
| CC(=O)C/C=N/C[SiH3] | 2.96 ± 0.03 |
| C/C(O)=C/[C@H]1N[C@@H]1[SiH3] | 3.06 ± 0.02 |
| CC(=O)CC/N=C/[SiH3] | 3.10 ± 0.02 |
| C[C@@]1(O)C[C@@H]2[C@@H]([SiH3])N21 | 3.23 ± 0.02 |
| CC(=O)CC1C[SiH2]N1 | 3.41 ± 0.03 |

* * *

Reactions of CC/C(N)=C(\CC)COC

| product | barrier (eV) |
|---|---|
| C=C(CC)C(=N)CC.CO | 1.57 ± 0.03 |
| C=C(CC)C(N)CC.C=O | 2.17 ± 0.03 |

* * *

Reactions of C/C=C/CC(C)(N)F

| product | barrier (eV) |
|---|---|
| C/C=C/CC(C)=N.F | 1.86 ± 0.02 |
| C=CCC.CC(=N)F | 2.63 ± 0.02 |
| C=C(N)F.C=CCC | 3.18 ± 0.02 |
| C.C/C=C/CC(=N)F | 4.27 ± 0.09 |
| C/C=C/C.CC(=N)F | 4.43 ± 0.02 |

* * *

Reactions of FC12CON(CO1)S2

| product | barrier (eV) |
|---|---|
| C=[N+]([S-])OCC(=O)F | 1.12 ± 0.02 |
| FC12COS1=NCO2 | 1.15 ± 0.09 |

* * *

Reactions of NOCN=C(N)N

| product | barrier (eV) |
|---|---|
| C=NC(=N)N.NO | 1.37 ± 0.02 |
| N=C(N)NCON | 1.92 ± 0.02 |
| C=NC(N)(N)ON | 2.37 ± 0.02 |
| C=NC(N)N.N=O | 2.71 ± 0.02 |